Easiest reactions found, calculated (gas phase, electronic energies; relative to separate molecules; products apart, ions in contact; closed-shell steps only; from a machine-learned potential)

# CCONN(CC)N=S

| product | barrier (kJ/mol) | reaction energy (kJ/mol) | kind |
|---|---|---|---|
| C=C.CCON/N=[NH+]\[S-] | 210 ± 3 | 108 ± 3 | loss of ethylene |
| C=C.CCON/N=N/S | 220 ± 3 | 82 ± 3 | loss of ethylene |
| C=C.CCN(N=S)NO | 294 ± 3 | 79 ± 3 | loss of ethylene |

---

# B[C@H]1C[C@@H]1N.CC1=C[SiH2]1

| product | barrier (kJ/mol) | reaction energy (kJ/mol) | kind |
|---|---|---|---|
| C[C@@]1(B[C@H]2C[C@@H]2N)C[SiH2]1 | 8 ± 3 | -187 ± 3 | addition |
| B[C@H]1C[C@@H]1N[C@@]1(C)C[SiH2]1 | 195 ± 3 | -82 ± 3 | addition |

---

# CC(=O)OC(=[OH+])CCC(=O)O

| product | barrier (kJ/mol) | reaction energy (kJ/mol) | kind |
|---|---|---|---|
| CC(=O)OC(=[OH+])CC=C=O.O | 365 ± 2 | 184 ± 2 | loss of water |

---

# CC1(CCO)OCO1

| product | barrier (kJ/mol) | reaction energy (kJ/mol) | kind |
|---|---|---|---|
| C=O.CC(=O)CCO | 154 ± 1 | -5 ± 1 | retro-[2+2] cycloaddition |
| C=O.CC1(C)OCO1 | 400 ± 1 | 84 ± 1 | loss of formaldehyde |